Ring closure (ring of 5): 6 computed examples (gas phase, electronic energies; closed-shell steps only)

reaction energy, barrier in kcal/mol
C=C=CCCNC → C=C1[CH-]CC[NH+]1C: 22.5 ± 0.5, 28.9 ± 0.5
C=C=C(C=C)SC=C → C=C[C-]1[S+]=CCC1=C: -4.8 ± 2.1, 29.7 ± 0.6
CC/C=C(\F)C(=S)C=N → CCC1[NH+]=CC([S-])=C1F: 5.1 ± 0.6, 31.6 ± 0.6
C=CNC#CC(=O)CO → O=C(CO)C1=[C-][NH+]=CC1: 6.5 ± 0.6, 36.3 ± 0.6
C/C(C#CN)=C(\N)C=O → CC1=C=C(N)C([O-])C1=[NH2+]: 36.2 ± 0.6, 59.9 ± 2.2
C=C=NC#CCl → ClC1=[C-][N+]#CC1: 33.5 ± 0.5, 68.6 ± 2.1